Lowest calculated barriers found (gas phase, no zero-point energy; reactants and products apart; closed-shell steps only; from a machine-learned potential)

{"reactant": "NC/C(=C\\Cl)CO", "reactions_kj_mol": [{"product": "C=C(CN)C(O)Cl", "barrier": 299, "reaction_energy": -26, "error": 2, "type": "[1,3] shift of a group"}, {"product": "NCC(C=O)CCl", "barrier": 301, "reaction_energy": -35, "error": 2}, {"product": "NCC1(CCl)CO1", "barrier": 303, "reaction_energy": 39, "error": 2}, {"product": "OCC1(CCl)CN1", "barrier": 315, "reaction_energy": 36, "error": 2}, {"product": "NC[C@@H]1[C@H](O)[C@H]1Cl", "barrier": 333, "reaction_energy": 36, "error": 2}, {"product": "C=O.NC/C=C\\Cl", "barrier": 383, "reaction_energy": 96, "error": 2, "type": "loss of formaldehyde"}, {"product": "C=N.OC/C=C/Cl", "barrier": 456, "reaction_energy": 112, "error": 2}]}


{"reactant": "C=CC1(C(C)(C)N)C=NCC1", "reactions_kj_mol": [{"product": "C.C=CC1(C(C)=N)C=NCC1", "barrier": 360, "reaction_energy": 58, "error": 9, "type": "loss of methane"}]}


{"reactant": "C/C=C(/C)C(F)CC", "reactions_kj_mol": [{"product": "C=C.CC/C(C)=C\\F", "barrier": 268, "reaction_energy": 120, "error": 2, "type": "loss of ethylene"}, {"product": "C=C/C(C)=C\\CC.F", "barrier": 279, "reaction_energy": 51, "error": 3, "type": "loss of hydrogen fluoride"}, {"product": "C=C/C(C)=C/F.CC", "barrier": 321, "reaction_energy": 93, "error": 9, "type": "loss of ethane"}]}


{"reactant": "C=C(C#N)CN.CC1SC=NS1", "reactions_kj_mol": [{"product": "C=C(C#N)[C@@H](N)N1CS[C@H](C)S1", "barrier": 186, "reaction_energy": -38, "error": 9, "type": "addition"}]}


{"reactant": "C#CCC(=O)N(S)SN", "reactions_kj_mol": [{"product": "C#CC/C(O)=N\\S.N=S", "barrier": 162, "reaction_energy": 185, "error": 9}, {"product": "C#CCC(=O)N([S-])[SH+]N", "barrier": 163, "reaction_energy": 142, "error": 3, "type": "[1,3] hydrogen shift"}, {"product": "C#C/C=C(/O)N(S)SN", "barrier": 263, "reaction_energy": 68, "error": 3, "type": "[1,3] hydrogen shift"}]}


{"reactant": "S=C1C[C@@H]2N=C[C@H]1N2", "reactions_kj_mol": [{"product": "C=C=S.c1c[nH]cn1", "barrier": 173, "reaction_energy": 34, "error": 3, "type": "retro-[4+2] cycloaddition"}, {"product": "S[C@]12C[C@@H]3N=C[C@H]1N32", "barrier": 267, "reaction_energy": 98, "error": 2}, {"product": "[S-]C1=C[C@H]2N[C@@H]1C=[NH+]2", "barrier": 286, "reaction_energy": 151, "error": 3, "type": "hydrogen shift"}, {"product": "S=CCC1N=CC=N1", "barrier": 293, "reaction_energy": -3, "error": 9}, {"product": "SC1=C[C@@H]2N=C[C@H]1N2", "barrier": 298, "reaction_energy": 62, "error": 2, "type": "[1,3] hydrogen shift"}, {"product": "SC1=C2C=NC(C1)N2", "barrier": 321, "reaction_energy": 238, "error": 2, "type": "[1,3] hydrogen shift"}]}